Loss of acetaldehyde, calculated barrier and reaction energy (gas phase, electronic energies; products apart; closed-shell steps only; machine-learned potential)

barrier, reaction energy in eV
- CC(O)OC(N)=S → CC=O.NC(=O)S: 0.86 ± 0.02, 0.58 ± 0.02
- CC(O)N1CCC1 → C1CNC1.CC=O: 1.75 ± 0.02, 0.76 ± 0.02
- C=C=N[C@]1(OCC)C[C@@]1(C)O → C=C/N=C1\CC1(C)O.CC=O: 2.21 ± 0.03, 0.60 ± 0.03
- CC/C(N)=C(/C)C(C)O → C/C=C(\N)CC.CC=O: 2.73 ± 0.03, 0.62 ± 0.03
- CCOC(O)=C=C=O → CC=O.O=CC#CO: 2.92 ± 0.01, 1.66 ± 0.01
- C=C[C@H](Br)C(=C)[C@H](C)O → C=CC(Br)C=C.CC=O: 3.85 ± 0.03, 0.63 ± 0.03